[R]C=C with hydroxide (hydrogen transfer between molecules): calculated barriers against R (electronic energies, gas phase; relative to the pair in contact; products in contact; lowest routes found)

R = chloro: C=CCl.[OH-] → O.[CH-]=CCl

| R | barrier (kcal/mol) | reaction energy (kcal/mol) |
|---|---|---|
| trifluoromethyl | 3.5 ± 0.5 | 1.0 ± 0.5 |
| formyl | 5.5 ± 0.2 | 2.5 ± 0.2 |
| chloro | 5.9 ± 0.3 | 0.5 ± 0.3 |
| H | 8.5 ± 0.2 | 8.0 ± 0.2 |
| 2-thienyl | 11.1 ± 0.6 | 7.4 ± 0.6 |
| cyanomethyl | 11.3 ± 0.4 | 10.1 ± 0.4 |
| 4-cyanophenyl | 11.5 ± 0.8 | 8.3 ± 0.8 |
| acetyl | 16.3 ± 0.3 | 10.6 ± 0.3 |
| benzyl | 17.5 ± 0.4 | 15.8 ± 0.4 |